Calculated reaction path (electronic energies, gas phase; machine-learned potential, ±2 kJ/mol)

C=C1CC=CN1CS → CC1=[N+](C[S-])C=CC1 ([1,5] hydrogen shift)

17
reactant, positions in Å
C -0.6 1.0 -1.5
C -0.6 0.1 -0.5
C -1.3 -1.2 -0.5
C -0.8 -1.9 0.7
C 0.0 -1.0 1.3
N 0.1 0.3 0.7
C 1.2 1.2 0.8
S 2.7 0.7 -0.0
H -1.1 0.9 -2.4
H -0.0 2.0 -1.5
H -2.4 -1.0 -0.4
H -1.2 -1.7 -1.5
H -1.0 -2.9 1.0
H 0.6 -1.1 2.2
H 0.9 2.1 0.5
H 1.4 1.2 1.9
H 2.2 0.8 -1.3

17
transition state, 96 kJ/mol above the reactant
C -0.1 1.0 -1.6
C -0.5 0.1 -0.5
C -1.2 -1.2 -0.5
C -0.9 -1.8 0.8
C -0.1 -0.9 1.5
N 0.1 0.2 0.7
C 1.3 1.1 0.8
S 2.5 0.8 -0.4
H -0.6 0.7 -2.5
H -0.1 2.0 -1.4
H -2.3 -1.0 -0.7
H -0.9 -1.8 -1.4
H -1.3 -2.7 1.2
H 0.3 -1.0 2.4
H 0.9 2.1 0.8
H 1.7 0.9 1.8
H 1.2 0.8 -1.5

17
product, 64 kJ/mol relative to the reactant
C -0.4 1.1 -1.5
C -0.4 0.1 -0.5
C -1.2 -1.2 -0.5
C -0.7 -1.9 0.8
C 0.2 -1.1 1.3
N 0.3 0.1 0.6
C 1.4 1.1 0.9
S 2.9 0.4 0.3
H -1.1 0.8 -2.4
H -0.7 2.1 -1.2
H -2.3 -1.0 -0.5
H -0.9 -1.8 -1.4
H -1.0 -2.8 1.1
H 0.8 -1.2 2.2
H 1.1 2.0 0.4
H 1.4 1.3 1.9
H 0.6 1.2 -1.9

Changing bonds at start, saddle and product (Å; atoms numbered as listed): S8–H17 1.34, 1.74, 3.25; C1–H17 2.79, 1.32, 1.09


CC[C@@]1(C)[C@@H]2CN21 → C=N/C=C(\C)CC

18
reactant, positions in Å
C -0.4 2.1 0.7
C -0.2 0.7 1.2
C 0.1 -0.3 0.1
C 1.5 -0.0 -0.6
C -0.4 -1.6 0.2
C -0.6 -1.9 -1.2
N -1.1 -0.6 -0.7
H 0.5 2.5 0.3
H -1.1 2.1 -0.1
H -0.8 2.7 1.5
H -1.1 0.3 1.6
H 0.6 0.6 2.0
H 2.2 0.1 0.2
H 1.8 -0.8 -1.3
H 1.4 0.9 -1.1
H -1.0 -2.1 1.0
H -1.4 -2.6 -1.6
H 0.3 -1.9 -1.9

18
transition state, 145 kJ/mol above the reactant
C -0.3 2.0 1.1
C -0.0 0.5 1.4
C 0.2 -0.3 0.1
C 1.4 0.1 -0.7
C -0.8 -1.1 -0.3
C -0.6 -2.1 -1.5
N -1.1 -0.8 -1.8
H 0.5 2.5 0.6
H -1.2 2.1 0.5
H -0.5 2.5 2.1
H -0.8 0.0 2.0
H 0.9 0.4 2.0
H 2.3 0.0 -0.1
H 1.5 -0.5 -1.6
H 1.3 1.1 -1.1
H -1.6 -1.4 0.3
H -1.3 -2.9 -1.4
H 0.4 -2.3 -1.9

18
product, -114 kJ/mol relative to the reactant
C -0.6 2.0 1.3
C -0.0 0.6 1.4
C 0.3 -0.0 0.1
C 1.4 0.7 -0.7
C -0.3 -1.1 -0.3
C -0.7 -2.8 -1.9
N -0.0 -1.7 -1.6
H 0.1 2.7 0.9
H -1.5 2.0 0.7
H -0.9 2.4 2.3
H -0.7 -0.1 1.9
H 0.9 0.6 2.0
H 2.3 0.8 -0.1
H 1.6 0.1 -1.6
H 1.1 1.7 -1.0
H -1.1 -1.6 0.3
H -1.5 -3.2 -1.2
H -0.5 -3.3 -2.8

Changing bonds at start, saddle and product (Å; atoms numbered as listed): C3–N7 1.49, 2.32, 2.40; C5–C6 1.47, 1.54, 2.28